Loss of acetaldehyde, calculated barrier and reaction energy (gas phase, electronic energies; reactants and products apart; closed-shell steps only; from a machine-learned potential, ±0.6 kcal/mol)

(barrier, reaction energy; kcal/mol)
C=COC(C)(O)C(C)C → CC(=O)C(C)C.CC=O: 32, 0
CC(O)OCBr → CC=O.OCBr: 50, +15
CC(O)SCBr.FC1=C(F)ON1 → CC=O.FC1=NOC1F.SCBr: 30, -6
C=COC(C)(N)NC → C/N=C(\C)N.CC=O: 20, 0
CC(=O)C(C)(S)CCN → CC(=S)CCN.CC=O: 78, +25
C=COC(C)(CS)ON → C=C(CS)ON.CC=O: 49, +10
C=NCC(C)(S)CC=O → C=NCC(C)=S.CC=O: 79, +19
C/C=C(\F)C(C)(C)OCC → CC=O.CCC(F)=C(C)C: 47, +5
CC(C)C(O)(O)[C@@H](C)[C@H](C)O → CC=O.CCC(O)(O)C(C)C: 91, +16
C=COC(=S)CCN → CC=O.NCC=C=S: 63, +20
C=COCCON=C → C=CON=C.CC=O: 51, +4
CCON/N=C(\OO)C(O)=S → CC=O.N=NC(OO)C(O)=S: 40, -13